Easiest reactions found, calculated (gas phase, electronic energies; products apart; closed-shell steps only; machine-learned potential)

From CC1(OC=N)CN1
* CC1=NC1.NC=O, barrier 29.4 ± 0.5 kcal/mol, ΔE = 8.3 ± 0.5 kcal/mol
* CC(=N)CNC=O, barrier 43.3 ± 0.5 kcal/mol, ΔE = -35.3 ± 0.5 kcal/mol
* C=C1CN1.NC=O, barrier 55.1 ± 0.5 kcal/mol, ΔE = 16.4 ± 0.5 kcal/mol
* CC1=CN1.NC=O, barrier 59.9 ± 0.5 kcal/mol, ΔE = 42.5 ± 0.5 kcal/mol
* C/N=C(/C)OC=N, barrier 62.1 ± 0.5 kcal/mol, ΔE = -14.6 ± 0.5 kcal/mol
* C/N=C(\C)OC=N, barrier 62.6 ± 0.5 kcal/mol, ΔE = -14.2 ± 0.5 kcal/mol
* C=C(CN)OC=N, barrier 71.7 ± 0.5 kcal/mol, ΔE = -5.9 ± 0.5 kcal/mol

* * *

From C=C(C)C(C)CSC
* C=C(C)C(=C)C.CS, barrier 70.9 ± 0.6 kcal/mol, ΔE = 17.3 ± 0.6 kcal/mol  (loss of methanethiol)
* C/C=C(\C)CC.C=S, barrier 80.5 ± 2.1 kcal/mol, ΔE = 24.9 ± 0.6 kcal/mol
* CC1CSCC1(C)C, barrier 85.2 ± 0.6 kcal/mol, ΔE = -21.5 ± 0.6 kcal/mol

* * *

From COCO[C@@H](O)[C@H](N)CF
* COCO.NC(C=O)CF, barrier 48.9 ± 0.7 kcal/mol, ΔE = 14.1 ± 0.7 kcal/mol
* COCO/C=C(/N)CF.O, barrier 74.7 ± 0.7 kcal/mol, ΔE = 20.6 ± 0.7 kcal/mol  (loss of water)
* COCOC(O)/C=C/F.N, barrier 80.9 ± 0.7 kcal/mol, ΔE = 20.5 ± 0.7 kcal/mol  (loss of ammonia)
* CF.COCOC(O)C=N, barrier 85.5 ± 0.7 kcal/mol, ΔE = 23.3 ± 0.7 kcal/mol  (loss of fluoromethane)